Calculated reaction energies (electronic energies, gas phase; relative to separate molecules; products apart, ions in contact; closed-shell steps only; ±0.7 kcal/mol)

FC1ON[CH:3]=[CH:2]1.NCC(S)[NH2:1]>>NC[C@@H](S)[NH:1][C@H:3]1NO[C@H](F)[CH2:2]1
broken N1-H4; formed N1-C3, H4-C2
reaction energy -19 kcal/mol

FC1ON[CH:3]=[CH:2]1.NC(S)C[NH2:1]>>N[C@H](S)C[NH:1][C@H:2]1[C@H](F)ON[CH2:3]1
broken N1-H4; formed N1-C2, H4-C3
reaction energy -16 kcal/mol

FC1ON[CH:4]=[CH:3]1.N[CH2:1][CH:2](N)S>>N[CH2:1][C@H:3]1[C@H](F)ON[C@H:4]1[C@H:2](N)S
broken C1-C2; formed C1-C3, C2-C4
reaction energy -22 kcal/mol

FC1ON[CH:3]=[CH:2]1.NC[CH:1](N)S>>NC[C@:1](N)(S)[C@@H:3]1NO[C@@H](F)[CH2:2]1
broken C1-H4; formed C1-C3, H4-C2
reaction energy -28 kcal/mol

---

C(C1=C([CH3:1])NCC1)=[S:2]>>C(=C1\CCNC1=[CH2:1])/[SH:2]
broken C1-H3; formed S2-H3
reaction energy 12 kcal/mol

C(C1=[C:2]([CH3:1])NCC1)=[S:3]>>C1=C2CCN[CH:2]2[CH2:1][S:3]1
broken C1-H4; formed C1-S3, C2-H4
reaction energy 6 kcal/mol

CC1=C(C=S)[CH2:1]C[NH:2]1>>CC1=C(C=S)[CH-:1]C[NH2+:2]1
broken C1-H3; formed N2-H3
reaction energy 62 kcal/mol

---

CC(P)C1=C[O:1][O:2]1>>CC(P)C(C=[O:1])=[O:2]
broken O1-O2
reaction energy -85 kcal/mol

---

PC[C:3]1=[CH:4]C1.S=C1S[N:1]=C1[SH:2]>>PC[C:3]1([N:1]2SC(=S)C2=[S:2])C[CH2:4]1
broken S2-H5; formed N1-C3, H5-C4
reaction energy -56 kcal/mol

PC[C:3]1=[CH:4]C1.S=C1S[N:1]=C1[SH:2]>>PC[C@@H:3]1C[C@H:4]1[N:1]1SC(=S)C1=[S:2]
broken S2-H5; formed N1-C4, H5-C3
reaction energy -54 kcal/mol

PC[C:3]1=C[CH2:4]1.SC1=NS[C:2]1=[S:1]>>PC[C@:3]1(C=[CH2:4])[S:1][C@:2]12SN=C2S
broken C3-C4; formed S1-C3, C2-C3
reaction energy -55 kcal/mol

---

C[C:3](N)(C=[CH2:4])[CH2:2]C#[CH:1]>>C/[C:3](N)=C/[CH2:4][CH:1]=C=[CH2:2]
broken C2-C3; formed C1-C4
reaction energy -6 kcal/mol

C[C:3](N)(C=[CH2:4])[CH2:2]C#[CH:1]>>C/[C:3](N)=C\[CH2:4][CH:1]=C=[CH2:2]
broken C2-C3; formed C1-C4
reaction energy -4 kcal/mol

C=C[C:3](C)([CH2:2]C#[CH:1])[NH2:4]>>C(=[CH2:1])=[CH2:2].C=C[C:3](C)=[NH:4]
broken C2-C3, N4-H5; formed C1-H5
reaction energy 15 kcal/mol

CC(N)([CH2:2]C#[CH:1])[CH:3]=[CH2:4]>>C[C@@]1(N)[CH:2]=C=[CH:1][C@@H:3]1[CH3:4]
broken C2-H5; formed C1-C3, C4-H5
reaction energy 28 kcal/mol

---

CCCC(C(C)=[CH2:1])=[CH2:2]>>CCCC1=C(C)[CH2:1][CH2:2]1
formed C1-C2
reaction energy 7 kcal/mol

CC(C(CC[CH3:3])=[CH2:2])=[CH2:1]>>CC(=C1CC[CH2:3][CH2:2]1)[CH3:1]
broken C3-H4; formed C1-H4, C2-C3
reaction energy -14 kcal/mol

C=C([C:2](C)=[CH2:1])[CH2:3]CC>>C=C1[C:2](C)([CH3:1])[CH:3]1CC
broken C3-H4; formed C1-H4, C2-C3
reaction energy 19 kcal/mol

---

C/C(O)=[O+:1]/[CH2:2][CH3:3]>>CC(O)=[OH+:1].[CH2:2]=[CH2:3]
broken O1-C2, C3-H4; formed O1-H4
reaction energy 18 kcal/mol

---

C/C(O[NH2:3])=[C:2](\C)[SiH2:1]C>>C/C(O[NH:3][SiH2:1]C)=[CH:2]\C
broken Si1-C2, N3-H4; formed Si1-N3, C2-H4
reaction energy -9 kcal/mol

C[SiH2]/[C:1](C)=[C:2](/C)O[NH2:3]>>C[SiH2][C@H:1](C)[C@:2]1(C)O[NH:3]1
broken N3-H4; formed C1-H4, C2-N3
reaction energy 1 kcal/mol

C[SiH2]/C(C)=[C:1](/[CH3:2])[O:3]N>>C[SiH2]C(C)=[C:1]=[CH2:2].N[OH:3]
broken C1-O3, C2-H4; formed O3-H4
reaction energy 29 kcal/mol

---

OCOC1=NC(=[CH2:1])[NH:4][O:3][CH2:2]1>>OCO/C(=N/C([CH3:1])=[NH:4])[CH:2]=[O:3]
broken C2-H5, O3-N4; formed C1-H5
reaction energy -30 kcal/mol

C=C1N=C([O:1][CH2:2][OH:3])CON1>>C=C1N=C([OH:1])CON1.[CH2:2]=[O:3]
broken O1-C2, O3-H4; formed O1-H4
reaction energy 18 kcal/mol

---

C[C@@](O)(CBr)[C@:2](C)([N:1](C)C)[NH2:3]>>CC(O)(CBr)[C:2](C)=[NH:3].C[NH:1]C
broken N1-C2, N3-H4; formed N1-H4
reaction energy 9 kcal/mol

CN(C)[C@@:1](C)(N)[C@@:2](CBr)([CH3:3])[OH:4]>>BrC[C:2](=[CH2:3])[OH:4].CN(C)[CH:1](C)N
broken C1-C2, C3-H5, O4-H6; formed C1-H6, O4-H5
reaction energy 21 kcal/mol

CN(C)[C@@:1](C)(N)[C@:2](C)(CBr)[OH:3]>>CN(C)[CH:1](C)N.C[C:2](CBr)=[O:3]
broken C1-C2, O3-H4; formed C1-H4
reaction energy 11 kcal/mol

CN(C)[C@@](C)(N)[C@@:1](C)([OH:2])[CH2:3]Br>>Br[CH3:3].CN(C)C(C)(N)[C:1](C)=[O:2]
broken C1-C3, O2-H4; formed C3-H4
reaction energy 7 kcal/mol

CN(C)[C@@](C)(N)[C@@:1](CBr)([CH3:2])[OH:3]>>CN(C)C(C)(N)[C:1](CBr)=[O:3].[CH4:2]
broken C1-C2, O3-H4; formed C2-H4
reaction energy 7 kcal/mol

---

CCO[C:1](O)=[O:2].NN[CH:4]=C=[NH:3]>>CCO[C:1](O)([OH:2])[CH:4](C#[N:3])NN
broken N3-H5; formed C1-C4, O2-H5
reaction energy -25 kcal/mol

CCO[C:1](=O)[OH:2].N=C=C[NH:3]N>>CCO[C:1](=O)[N:3](N)C=C=N.[OH2:2]
broken C1-O2, N3-H4; formed C1-N3, O2-H4
reaction energy -5 kcal/mol

CCO[C:1](O)=[O:2].N=[C:3]=C[NH:4]N>>CCO[C:1](O)([OH:2])[C:3](=N)/C=[N:4]\N
broken N4-H5; formed C1-C3, O2-H5
reaction energy -19 kcal/mol

CCO[C:1](O)=[O:2].N=[C:3]=C[NH:4]N>>CCO[CH:1](O)[O:2][C:3](=N)/C=[N:4]/N
broken N4-H5; formed C1-H5, O2-C3
reaction energy -21 kcal/mol

---

O=[C:3](C1CCC1)[O:2]C#[N:1]>>O=[C:3](C1CCC1)[N:1]=C=[O:2]
broken O2-C3; formed N1-C3
reaction energy -23 kcal/mol

N#COC(=O)[CH:1]1[CH2:2][CH2:3][CH2:4]1>>N#COC(=O)[CH:1]=[CH2:4].[CH2:2]=[CH2:3]
broken C1-C2, C3-C4
reaction energy 23 kcal/mol

O=[C:3]([O:2]C#[N:1])[CH:4]1CC[CH2:5]1>>O=[C:3]=[CH:4]CC[CH2:5][N:1]=C=[O:2]
broken O2-C3, C4-C5; formed N1-C5
reaction energy -13 kcal/mol